Hydrogen transfer between molecules, calculated barrier and reaction energy (gas phase, no zero-point energy; relative to separate molecules; products in contact; closed-shell steps only)

(barrier, reaction energy; kJ/mol)
- C/N=c1\onc(F)s1.[O-]/C=C1/[S+]2OC12S → C/[NH+]=c1\onc(F)s1.[O-]/C=C1/[S+]2OC12[S-]: -16 ± 4, -43 ± 4
- C/C(S)=C(/O)S.C/C=N/COO → C/C(S)=C(/O)[S-].C/C=[NH+]/COO: -3 ± 4, -6 ± 4
- COC(=O)CC(N)=O.[CH2-][S+](C)C → CO/C([O-])=C/C(N)=O.C[S+](C)C: 19 ± 4, -41 ± 4
- CC(=O)NP(C)C.[CH2-][S+](C)C → C/C([O-])=N/P(C)C.C[S+](C)C: 28 ± 3, -5 ± 3
- C=CC1=CC(=O)N=N1.N#CPCl → C=CC1=CC(=O)N=[NH+]1.[N-]=C=PCl: 66 ± 9, 16 ± 9
- C=C(CF)[C-]1C2O[S+]12.CN1CSP1S → C/C(CF)=C1\C2O[S+]12.CN1CSP1[S-]: 129 ± 9, 85 ± 9
- C/N=c1\ncos1.NSC(F)=C=S → C=Nc1nco[s+]1.NS/C(F)=C/[S-]: 143 ± 9, 76 ± 9
- C1=C(N2NO2)C1.O/N=C1\NN(O)O1 → C1CC1=[N+]1NO1.O/N=C1\[N-]N(O)O1: 178 ± 5, 92 ± 9
- CSC(N)C=O.O=NC1NN1 → C=[S+]C(N)C=O.O[N-]C1NN1: 230 ± 9, 178 ± 9